Isomers by computed energy, kJ/mol (gas phase, no zero-point energy; best shapes found; machine-learned potential, ±2 kJ/mol)

isomer,energy
O=C1CC=CC1Cl,0
ClC1C=CC=CO1,41
O=C/C=C\C=C/Cl,70
O=C=C/C=C\CCl,73
Cl[C@@H]1C=C[C@@H]2O[C@H]12,114
O/C=C\C=C=CCl,156
OC=C=C/C=C\Cl,167

---

isomer,energy
CSC1=C(C)CPC1,0
CSC=C=C(C)CP,159
C#CC(C)(CP)SC,174
CSC1=CC1(C)CP,226
C[S+]1[C-]2CPCC21C,234

---

isomer,energy
CCCC(C)C=C=N,0
CCCC(C)C#CN,47
C[C@@H]1CCC[C@@H]1[C]N,70
CC[C@@H]1[C@@H](C)[C@@H]1[C]N,124

---

isomer,energy
CO/C=C\SC,0
CSCC1CO1,9
CO[C]CSC,198